Calculated barriers (gas phase, no zero-point energy; ±1.8 kJ/mol)

reaction, barrier (kJ/mol)
N/C=C(/F)NO >> N=CC(=N)F.O  85
N/C=C(/F)NO >> F.NC=C=NO  256
N/C=C(/F)NO >> N=C/C(F)=N/O.[H][H]  274
N/C=C(/F)NO >> NCC1(F)NO1  288